Calculated reaction path (gas phase, electronic energies; machine-learned potential, ±0.5 kcal/mol)

C#CC(N)C(=O)O → O=C=O.[CH-]=C=C[NH3+] (loss of carbon dioxide)

Start (Å)
N -0.0 -1.1 -1.0
C -0.3 -0.3 0.2
C -1.2 0.9 -0.1
O -1.8 1.5 0.8
O -1.2 1.2 -1.4
C 0.9 0.1 0.9
C 1.9 0.5 1.4
H -0.7 -1.8 -1.1
H 0.9 -1.4 -1.0
H -0.9 -0.9 1.0
H -0.7 0.6 -1.8
H 2.8 0.8 1.8

Saddle point (Å), 37.7 kcal/mol above the start
N -0.1 -1.0 -1.0
C -0.3 -0.6 0.4
C -1.5 1.6 -0.2
O -2.0 1.9 0.8
O -1.2 1.4 -1.4
C 0.9 -0.0 1.0
C 1.9 0.5 1.3
H -0.8 -1.7 -1.3
H 0.8 -1.5 -1.1
H -0.7 -1.4 1.0
H -0.1 -0.2 -1.6
H 2.7 1.0 1.7

Product (Å), 37.4 kcal/mol from the start
N -0.1 -1.2 -1.0
C -0.4 -0.8 0.5
C -1.3 1.9 -0.2
O -1.7 2.3 0.8
O -0.9 1.6 -1.3
C 0.7 -0.1 1.0
C 1.7 0.5 1.3
H -0.9 -1.7 -1.3
H 0.7 -1.6 -1.2
H -0.7 -1.7 1.0
H -0.1 -0.3 -1.5
H 2.5 1.1 1.6

Changing bonds at start, saddle and product (Å; atoms numbered as listed): C2–C3 1.54, 2.54, 2.90; O5–H11 0.98, 1.99, 2.05; N1–H11 1.92, 1.02, 1.02


CN/C(Cl)=C/C=N → CN=C=CC=N.Cl (loss of hydrogen chloride)

Start (Å)
C 0.3 -2.1 0.4
N -0.6 -1.4 -0.4
C -0.6 -0.0 -0.4
Cl -2.0 0.7 -1.2
C 0.4 0.7 0.2
C 0.5 2.2 0.2
N -0.1 3.1 -0.5
H 0.1 -3.2 0.3
H 0.3 -1.9 1.4
H 1.3 -1.9 -0.0
H -1.5 -1.8 -0.5
H 1.1 0.2 0.7
H 1.3 2.5 0.9
H -0.8 2.7 -1.1

Saddle point (Å), 38.5 kcal/mol above the start
C -0.3 -2.0 1.2
N -0.6 -1.2 -0.0
C 0.1 -0.2 -0.4
Cl -2.2 0.6 -1.4
C 1.1 0.6 -0.6
C 1.0 2.1 -0.4
N 0.0 2.8 -0.4
H -0.1 -3.0 0.9
H -1.2 -1.9 1.9
H 0.6 -1.5 1.7
H -1.5 -1.3 -0.5
H 1.9 0.2 -1.1
H 2.0 2.5 -0.2
H -0.8 2.3 -0.6

Product (Å), 15.5 kcal/mol from the start
C -0.7 -1.7 1.0
N -0.5 -0.8 -0.2
C 0.5 -0.2 -0.4
Cl -3.3 -1.1 -1.7
C 1.5 0.6 -0.7
C 1.6 2.0 -0.2
N 0.7 2.7 0.4
H -0.7 -2.7 0.7
H -1.6 -1.4 1.5
H 0.2 -1.6 1.7
H -2.2 -0.9 -1.2
H 2.3 0.2 -1.3
H 2.5 2.5 -0.4
H -0.2 2.1 0.6

Changing bonds at start, saddle and product (Å; atoms numbered as listed): N2–H11 1.00, 1.03, 1.94; C3–Cl4 1.73, 2.59, 4.14; Cl4–H11 2.57, 2.18, 1.29